Lowest calculated barriers found (gas phase, electronic energies; reactants and products apart)

product, barrier, reaction energy (eV)

Reactions of C#CC(Cl)SCO
C=C=CCl.OC=S	1.87 ± 0.02	0.22 ± 0.02
OCSC=C=CCl	2.04 ± 0.02	-0.21 ± 0.02
C#CC(S)Cl.C=O	2.37 ± 0.02	0.88 ± 0.02
C=C1OCSC1Cl	2.52 ± 0.02	-1.28 ± 0.02
ClC1C=COCS1	3.27 ± 0.02	-1.41 ± 0.02

* * *

Reactions of CC(=O)OC=O.Oc1ccccc1
C[C@](O)(OC=O)[C@H]1C=CC=CC1=O	1.23 ± 0.02	0.31 ± 0.02
C[C@]1(OC=O)O[C@@H]2C=C[C@@]1(O)C=C2	2.32 ± 0.02	1.27 ± 0.02

* * *

Reactions of C=C[C@](Cl)(CF)[C@@H]1CC[C@H]1O
C=C/C(=C/F)[C@@H]1CC[C@H]1O.Cl	2.34 ± 0.03	0.75 ± 0.03
C=CC(Cl)(CF)C1=CCC1.O	3.25 ± 0.03	0.87 ± 0.03
C[C@H]1O[C@@H]2CC[C@H]2[C@@]1(Cl)CF	3.28 ± 0.03	0.70 ± 0.03
C=CC(Cl)(C=C)CF.C=CO	3.38 ± 0.09	1.04 ± 0.03
C=CC(Cl)(CF)CCCC=O	3.46 ± 0.03	-0.39 ± 0.03
C=C[C@](Cl)(CF)[C@H]1C=CC1.O	3.47 ± 0.03	0.88 ± 0.03
C=C[C@](Cl)(CF)[C@@H](C=O)CC	3.48 ± 0.03	-0.38 ± 0.03

* * *

Reactions of C#Cc1ccco1.P
C#CC1(P)C=CCO1	1.84 ± 0.02	0.08 ± 0.02
P/C=C/c1ccco1	2.19 ± 0.03	-1.78 ± 0.02
C#C[C@H]1OC=C[C@@H]1P	2.30 ± 0.09	-0.08 ± 0.02
PC=C=C1CC=CO1	2.36 ± 0.02	-0.27 ± 0.02